Lowest calculated barriers found (electronic energies, gas phase; products apart, ions in contact; closed-shell steps only)

{
 "reactant": "CP(C)COP(=O)([O-])O",
 "reactions_kj_mol": [
  {
   "product": "CP1COP([O-])(O)(O)C1",
   "reaction_energy": 174,
   "barrier": 235,
   "error": 3
  },
  {
   "product": "C=PC.COP(=O)([O-])O",
   "reaction_energy": 99,
   "barrier": 396,
   "error": 9
  }
 ]
}

---

{
 "reactant": "BCC/C(C)=C\\C",
 "reactions_kj_mol": [
  {
   "product": "BCC(C)C(=C)C",
   "reaction_energy": -4,
   "barrier": 228,
   "error": 2,
   "type": "[1,3] shift of a group"
  },
  {
   "product": "BC.C=CC(=C)C",
   "reaction_energy": 76,
   "barrier": 280,
   "error": 9
  },
  {
   "product": "B[C@H]1C[C@@]1(C)CC",
   "reaction_energy": 0,
   "barrier": 285,
   "error": 2
  }
 ]
}

---

{
 "reactant": "CC(N)(N)C(N)SCN",
 "reactions_kj_mol": [
  {
   "product": "CC(N)(N)C=N.[NH3+]C[S-]",
   "reaction_energy": 183,
   "barrier": 151,
   "error": 3
  },
  {
   "product": "C=N.CC(N)(N)C(N)S",
   "reaction_energy": 86,
   "barrier": 195,
   "error": 3
  },
  {
   "product": "CC(N)(N)C([S-])[NH2+]CN",
   "reaction_energy": 48,
   "barrier": 223,
   "error": 3,
   "type": "[1,3] shift of a group"
  },
  {
   "product": "CC(=N)C(N)SCN.N",
   "reaction_energy": 53,
   "barrier": 234,
   "error": 3,
   "type": "loss of ammonia"
  },
  {
   "product": "CC(N)([NH3+])[C-](N)SCN",
   "reaction_energy": 226,
   "barrier": 284,
   "error": 3,
   "type": "[1,3] hydrogen shift"
  },
  {
   "product": "C=C(N)C(N)SCN.N",
   "reaction_energy": 62,
   "barrier": 291,
   "error": 3,
   "type": "loss of ammonia"
  }
 ]
}